Calculated barriers (gas phase, electronic energies; closed-shell steps only; machine-learned potential, ±0.6 kcal/mol)

product, barrier (kcal/mol)

# C=CCCC(C=C)c1ccc(C(F)(F)F)cc1
C=C[C@H]1CC=CC[C@]12C=CC(C(F)(F)F)=CC2	64

* * *

# C#CN(C)OC(C)=N
CN=C=CNC(C)=O	23
C#CN=C.CC(N)=O	34